Ring opening, calculated reaction energy and barrier (gas phase, electronic energies; closed-shell steps only; from a machine-learned potential)

(reaction energy, barrier; eV)
C[C@H]1[C@H](C)P1C → C/C=P(/C)=C\C: 1.54 ± 0.02, 2.41 ± 0.09
CC1C=C(C(=O)F)O1 → C/C=C/C(=O)C(=O)F: -0.97 ± 0.02, 1.12 ± 0.02
N=C1C=N[C@]2(N)CC[C@]12N → [NH-]C1=CN=C(N)CCC1=[NH2+]: 0.73 ± 0.09, 1.75 ± 0.10
COC#CC1=CC(C)(C)O1 → COC#CC(=O)C=C(C)C: -0.98 ± 0.02, 1.18 ± 0.02
N=C=C1CC=C1N → C=CC(N)=C=C=N: -0.09 ± 0.02, 1.57 ± 0.02
N/C(=C1/CS1)C(O)([SiH3])Br → C=C([S-])C(=[NH2+])C(O)([SiH3])Br: 0.28 ± 0.03, 1.03 ± 0.09